Isomers by computed energy, kcal/mol (gas phase, electronic energies; best shapes found; from a machine-learned potential, ±2 kcal/mol)

C[C@@H]1SN=C2CC[C@@H]21 < C/C=C1\CC\C1=N\S < CCC1=CC/C1=N\S < CCC1=C(N=S)CC1 < C=C(CC)C(=C)N=S
0.0, 11.5, 12.0, 24.2, 25.2